Isomers, calculated energies in kcal/mol (gas phase, no zero-point energy; best shapes found; ±0.6 kcal/mol)

isomer,energy
CNC(=O)NCC#N,0.0
C/N=C1/NCC(=N)O1,15.1
C/N=C(/O)NCC#N,16.9
C[NH2+]/C([O-])=N/CC#N,27.7
CNC(=O)N1CC1=N,34.8

---

isomer,energy
CN(C)CS(C)=O,0.0
CN(C)[CH-][S+](C)O,27.4
[CH2-][S+](O)CN(C)C,27.8

---

isomer,energy
CC=C=NC(=O)NCCl,0.0
CC#CNC(=O)NCCl,8.0
CC#C/N=C(/O)NCCl,14.3
CC#C/N=C(\[O-])[NH2+]CCl,37.5

---

isomer,energy
C=CNC(=O)Nc1ccco1,0.0
C/C=N\C(=O)Nc1ccco1,1.3
C=CNC(=O)/N=C1/CC=CO1,8.0